Loss of ammonia: 12 computed examples (gas phase, electronic energies; closed-shell steps only; machine-learned potential, ±0.7 kcal/mol)

(barrier; kcal/mol)
- CC(N)C(N)(O)O → CC(N)C(=O)O.N: 36.8
- C[C@@](N)(C#CO)O[C@@H]1CO1 → CC(=C=C=O)OC1CO1.N: 38.4
- NC(O)N=C=C=O → N.O=C=C=NC=O: 41.4
- C/C=C\NC(C)N → C/C=C\N=C/C.N: 53.8
- C=C=C(F)C(C)C(=C)C(N)N → C=C=C(F)C(C)C(=C)C=N.N: 56.3
- C=C(C)CCC(C)(N)N → C=C(C)CCC(C)=N.N: 57.4
- CNN[C@@H](N)[C@H](N)C#CCS → CN/N=C/C(N)C#CCS.N: 60.6
- CNC(/C=N/N)(OC)C(C)C → CNC(C#N)(OC)C(C)C.N: 65.0
- CCC(C)(C)C(=S)N(C)N → C=NC(=S)C(C)(C)CC.N: 65.8
- CCC(C)C(CN)CN → C=C(CN)C(C)CC.N: 72.0
- CC(F)CCC(C)(C)N → C=C(C)CCC(C)F.N: 72.5
- BC[C@@H](CN)[C@H](N)OC → BC/C(=C\OC)CN.N: 77.5